Computed reactant, transition state and product (gas phase, electronic energies; machine-learned potential, ±0.6 kcal/mol)

CC(C)C(C)C(=S)Br → Br.CC(=C=S)C(C)C (loss of hydrogen bromide)

Start (Å)
C -0.732 -1.217 -0.949
C 0.489 -0.411 -0.524
C 0.896 0.569 -1.618
C 0.282 0.335 0.822
C -0.952 1.228 0.839
C 0.272 -0.657 1.958
S -0.986 -1.200 2.787
Br 2.048 -1.305 2.341
H -0.483 -1.839 -1.808
H -1.090 -1.869 -0.154
H -1.552 -0.562 -1.243
H 1.321 -1.101 -0.373
H 1.787 1.132 -1.337
H 0.097 1.279 -1.834
H 1.113 0.032 -2.541
H 1.171 0.954 0.971
H -1.027 1.755 1.788
H -1.864 0.649 0.710
H -0.889 1.967 0.041

Saddle point (Å), 40.0 kcal/mol above the start
C -0.889 -1.301 -0.964
C 0.338 -0.541 -0.483
C 0.872 0.412 -1.543
C 0.068 0.259 0.826
C -0.923 1.424 0.737
C -0.211 -0.598 1.905
S -0.497 -1.445 3.113
Br 2.928 -0.386 1.952
H -0.646 -1.860 -1.866
H -1.242 -2.015 -0.218
H -1.711 -0.626 -1.208
H 1.136 -1.237 -0.222
H 1.734 0.963 -1.169
H 0.108 1.118 -1.871
H 1.188 -0.161 -2.414
H 1.110 0.572 1.171
H -1.063 1.891 1.709
H -1.891 1.103 0.356
H -0.509 2.170 0.063

Product (Å), +18.4 kcal/mol from the start
C -1.185 -1.284 -1.158
C 0.079 -0.747 -0.490
C 0.853 0.155 -1.449
C -0.271 -0.015 0.798
C -0.878 1.364 0.738
C -0.107 -0.623 1.952
S 0.108 -1.356 3.314
Br 3.173 1.221 1.700
H -0.926 -1.812 -2.076
H -1.717 -1.972 -0.502
H -1.861 -0.470 -1.422
H 0.712 -1.596 -0.223
H 1.751 0.563 -0.988
H 0.231 0.986 -1.782
H 1.147 -0.412 -2.332
H 1.896 0.589 1.643
H -1.234 1.681 1.715
H -1.722 1.373 0.048
H -0.147 2.092 0.385

Changing bonds at start, saddle and product (Å; atoms numbered as listed): C4–H16 1.09, 1.14, 2.40; C6–Br8 1.93, 3.15, 3.77; Br8–H16 2.78, 2.20, 1.43


C=C(Br)NCNC → Br.C=C=NCNC (loss of hydrogen bromide)

Start (Å)
C -1.877 1.305 1.940
C -1.189 0.371 1.293
Br -0.292 -0.990 2.356
N -1.021 0.310 -0.083
C 0.307 0.679 -0.599
N 0.696 -0.252 -1.629
C 1.389 -1.431 -1.127
H -2.390 2.057 1.358
H -1.940 1.321 3.016
H -1.296 -0.578 -0.481
H 0.252 1.677 -1.033
H 1.019 0.706 0.238
H 1.252 0.217 -2.327
H 2.300 -1.192 -0.567
H 0.730 -1.983 -0.458
H 1.645 -2.081 -1.959

Saddle point (Å), 31.7 kcal/mol above the start
C -2.183 1.649 1.683
C -1.510 0.879 0.892
Br -0.608 -1.496 2.397
N -0.903 0.234 0.007
C 0.468 0.585 -0.488
N 0.800 -0.294 -1.551
C 1.564 -1.474 -1.149
H -2.937 2.306 1.274
H -2.001 1.587 2.745
H -1.112 -0.772 0.009
H 0.430 1.622 -0.810
H 1.109 0.477 0.391
H 1.220 0.196 -2.323
H 2.545 -1.224 -0.737
H 1.010 -2.019 -0.386
H 1.693 -2.120 -2.014

Product (Å), +13.6 kcal/mol from the start
C -2.247 1.787 1.470
C -1.307 1.035 0.955
Br -0.983 -2.788 1.757
N -0.463 0.266 0.516
C 0.627 0.751 -0.349
N 0.729 -0.090 -1.508
C 1.398 -1.359 -1.252
H -3.170 1.935 0.933
H -2.099 2.256 2.428
H -0.735 -1.485 1.186
H 0.429 1.776 -0.663
H 1.528 0.734 0.278
H 1.192 0.418 -2.246
H 2.384 -1.237 -0.787
H 0.784 -1.967 -0.593
H 1.516 -1.897 -2.188

Changing bonds at start, saddle and product (Å; atoms numbered as listed): C2–Br3 1.95, 2.95, 3.92; N4–H10 1.01, 1.03, 1.89; Br3–H10 3.04, 2.54, 1.44